Loss of hydrogen fluoride, calculated (gas phase, no zero-point energy; products apart; closed-shell steps only; ±0.6 kcal/mol)

(reaction energy; kcal/mol)
CC(C)C(=O)C(=O)F → CC1CC(=O)C1=O.F: 28
CO[C@@H](CF)[C@H](C)C=O → C=C(OC)C(C)C=O.F: 5
C/C(=N/S)[C@@]1(F)C[C@@H](C)N1 → C/C(=N/S)C1=NC(C)C1.F: 10
FCNC(F)(Br)CS → F.FC/N=C(/Br)CS: 15
COCNC(F)OCCN → COC/N=C\OCCN.F: 12
CC(F)C/C=N\N → C/C=C/C=N\N.F: 12
C=C1NC(F)=CCO1 → C=C1N=C=CCO1.F: 50
CC[C@@](C)(OC)[C@@H](F)S → CCC(C)(C=S)OC.F: 11
FCNC(F)(Br)CS → F.FC/N=C(\Br)CS: 10
[BH3-][N+](=C)CC(F)F → F.[BH3-][N+](=C)/C=C/F: 22
CC(C)(F)C(C)(C)F → C=C(C)C(C)(C)F.F: 18